Reactions found by calculation (gas phase, no zero-point energy; products apart; ±3 kJ/mol)

reactant: C[S:3](=O)[C:1](N)(CF)[OH:2]
product: C[SH:3]=O.N[C:1](CF)=[O:2]
bonds: broken C1-S3, O2-H4; formed S3-H4
reaction energy: 24 kJ/mol
barrier: 166 kJ/mol

reactant: C[S:4](=O)[C:1](N)([OH:2])[CH2:3][F:5]
product: C[S:4](=O)[CH2:3][C:1](N)=[O:2].[FH:5]
bonds: broken C1-S4, O2-H6, C3-F5; formed C3-S4, F5-H6
reaction energy: -73 kJ/mol
barrier: 194 kJ/mol

reactant: NC(O)(CF)S([CH3:1])=[O:2]
product: NC(O)(CF)[S+]([CH2-:1])[OH:2]
bonds: broken C1-H3; formed O2-H3
reaction energy: 116 kJ/mol
barrier: 211 kJ/mol

reactant: CS(=O)[C:1](CF)([OH:2])[NH2:3]
product: CS(=O)[C:1](CF)=[NH:3].[OH2:2]
bonds: broken C1-O2, N3-H4; formed O2-H4
reaction energy: 68 kJ/mol
barrier: 244 kJ/mol

reactant: N#CCC[C:1](CC#N)([OH:2])[NH2:3]
product: N#CCC[C:1](CC#N)=[O:2].[NH3:3]
bonds: broken C1-N3, O2-H4; formed N3-H4
reaction energy: 47 kJ/mol
barrier: 178 kJ/mol

reactant: N#CCC[C:1](CC#N)([OH:2])[NH2:3]
product: N#CCC[C:1](CC#N)=[NH:3].[OH2:2]
bonds: broken C1-O2, N3-H4; formed O2-H4
reaction energy: 62 kJ/mol
barrier: 244 kJ/mol

reactant: N#CCC(N)(CC[C:2]#[N:3])[OH:1]
product: N#CCC1(N)CC[C:2](=[NH:3])[O:1]1
bonds: broken O1-H4; formed O1-C2, N3-H4
reaction energy: -13 kJ/mol
barrier: 270 kJ/mol

reactant: N#CCC(O)(CC[C:2]#[N:3])[NH2:1]
product: N#CCC1(O)CC[C:2](=[NH:3])[NH:1]1
bonds: broken N1-H4; formed N1-C2, N3-H4
reaction energy: -22 kJ/mol
barrier: 298 kJ/mol